Easiest reactions found, calculated (electronic energies, gas phase; reactants and products apart)

# C#N.CC(=O)C1CO1
  C=C(OC=N)C1CO1   activation energy 164 ± 2 kJ/mol   ΔE 20 ± 2 kJ/mol
  [C-]#[N+][C@@](C)(O)[C@H]1CO1   activation energy 193 ± 2 kJ/mol   ΔE 11 ± 2 kJ/mol
  CC(=O)C(C#N)CO   activation energy 248 ± 2 kJ/mol   ΔE -166 ± 2 kJ/mol
  CC(=O)/N=C\C1CO1   activation energy 333 ± 3 kJ/mol   ΔE -51 ± 2 kJ/mol

---

# C[Si](C)(C)[C@@H]1O[C@H]1CCl
  C[Si](C)(C)O/C=C\CCl   activation energy 222 ± 9 kJ/mol   ΔE -167 ± 3 kJ/mol
  C[Si](C)(C)O/C=C/CCl   activation energy 226 ± 9 kJ/mol   ΔE -164 ± 3 kJ/mol
  C[Si](C)(C)C(O)/C=C/Cl   activation energy 268 ± 3 kJ/mol   ΔE -35 ± 3 kJ/mol
  C[Si](C)(C)[C@@H](Cl)[C@@H]1CO1   activation energy 269 ± 3 kJ/mol   ΔE -2 ± 3 kJ/mol
  C=COC(Cl)[Si](C)(C)C   activation energy 270 ± 3 kJ/mol   ΔE -18 ± 3 kJ/mol
  C[Si](C)(C)C(O)/C=C\Cl   activation energy 274 ± 3 kJ/mol   ΔE -37 ± 3 kJ/mol
  C=C1OC1[Si](C)(C)C.Cl   activation energy 311 ± 3 kJ/mol   ΔE 99 ± 3 kJ/mol
  C[Si]1(C)C[C@@H]1[C@@H](O)CCl   activation energy 317 ± 9 kJ/mol   ΔE 16 ± 3 kJ/mol